Loss of chloromethane, calculated (gas phase, electronic energies; products apart; closed-shell steps only; ±0.02 eV)

(barrier, reaction energy; eV)
C[Si@H](N)C[C@](S)(CCl)OP | CCl.C[SiH](N)CC(=S)OP | 3.48 | +0.38
COC(C)(Cl)C(=N)F | CC(=O)C(=N)F.CCl | 3.20 | +0.16
C=C(Cl)C(N)CCl | C=C(Cl)C=N.CCl | 4.92 | +0.84
CN(CCl)CCCN | C=NCCCN.CCl | 3.48 | +0.85